Isomers, calculated energies in kJ/mol (gas phase, no zero-point energy; best shapes found; from a machine-learned potential)

isomer,energy
C/C(COCN)=C(\N)C(=O)S,0
CC(COCN)C(=[NH2+])C(=O)[S-],2 ± 3
C/C(COCN)=C(\N)C(O)=S,5 ± 3
C[C@@H]1COCN[C@]2(S)O[C@]12N,41 ± 3
CC(=C\OCN)/C(N)=C(\O)S,52 ± 3

---

isomer,energy
FC1=CPC1,0
FC1C=PC1,5 ± 1
C=C(F)C=P,9 ± 1
FC12CP1C2,30 ± 2
FCC1=CP1,91 ± 1
F[PH]12C=C1C2,264 ± 2